Lowest calculated barriers found (gas phase, no zero-point energy; products apart; closed-shell steps only; machine-learned potential)

reaction, barrier, reaction energy (kcal/mol)
C=C(C)C(C)(S)C(=C)OC -> C=C(C)[C@]1(C)S[C@@]1(C)OC | 42.0 ± 0.7 | -6.7 ± 0.7
C=C(C)C(C)(S)C(=C)OC -> C=C(OC)C1(C)SC1(C)C | 47.5 ± 0.7 | -9.0 ± 0.7
C=C(C)C(C)(S)C(=C)OC -> CO[C@]12CC[C@@]1(C)[C@@]2(C)S | 58.8 ± 2.1 | 12.0 ± 0.7
NC(=O)OC1CC1 -> N=C(O)OC1CC1 | 52.2 ± 0.5 | 18.2 ± 0.5
NC(=O)OC1CC1 -> N=C=O.OC1CC1 | 55.3 ± 0.5 | 22.8 ± 0.5
NC(=O)OC1CC1 -> C=CCOC(N)=O | 55.5 ± 0.5 | -7.1 ± 0.5
NC(=O)OC1CC1 -> CCC=O.N=C=O | 56.8 ± 0.5 | 2.6 ± 0.5
NC(=O)OC1CC1 -> C1=CC1.NC(=O)O | 61.8 ± 0.5 | 39.4 ± 0.5
N[C@H](O)[C@H](O)Cc1cccs1 -> N.O=CC(O)Cc1cccs1 | 45.0 ± 0.8 | 13.6 ± 0.8
N[C@H](O)[C@H](O)Cc1cccs1 -> N=CC(O)Cc1cccs1.O | 56.1 ± 0.8 | 16.8 ± 0.8
N[C@H](O)[C@H](O)Cc1cccs1 -> N[C@@H]1O[C@@]2(CC=CS2)C[C@H]1O | 67.7 ± 0.8 | 11.1 ± 0.8
N[C@H](O)[C@H](O)Cc1cccs1 -> N[C@]1(O)[C@H](O)C[C@]12C=CCS2 | 79.4 ± 0.8 | 19.8 ± 0.8
N[C@H](O)[C@H](O)Cc1cccs1 -> Cc1cccs1.NC(O)C=O | 90.3 ± 0.8 | 17.7 ± 0.8
N[C@H](O)[C@H](O)Cc1cccs1 -> N[C@H](O)[C@]1(O)C[C@]12C=CCS2 | 90.8 ± 0.8 | 29.9 ± 0.8
N[C@H](O)[C@H](O)Cc1cccs1 -> O[C@H]1N[C@@]2(CC=CS2)C[C@H]1O | 92.8 ± 0.8 | 9.6 ± 0.8
C[C@H](O)[C@H](O)CC(=O)O -> C[C@@H]1OC(O)(O)C[C@H]1O | 44.9 ± 0.4 | 7.8 ± 0.4
C[C@H](O)[C@H](O)CC(=O)O -> C=C(O)O.CC(O)C=O | 46.7 ± 0.4 | 41.0 ± 0.4
C[C@H](O)[C@H](O)CC(=O)O -> C[C@@H]1OC(=O)C[C@H]1O.O | 48.8 ± 0.4 | 7.4 ± 0.4
C[C@H](O)[C@H](O)CC(=O)O -> C[C@H](O)[C@H]1CC(O)(O)O1 | 54.8 ± 0.4 | 20.9 ± 0.4
C[C@H](O)[C@H](O)CC(=O)O -> CC(O)/C=C/C(=O)O.O | 61.2 ± 0.4 | 15.0 ± 0.4
C[C@H](O)[C@H](O)CC(=O)O -> C/C=C(\O)CC(=O)O.O | 75.9 ± 0.4 | 9.5 ± 0.4
C[C@H](O)[C@H](O)CC(=O)O -> C[C@@H](O)[C@H](C)O.O=C=O | 77.2 ± 0.4 | -4.9 ± 0.4
N=C(F)C(=O)ON1CC1 -> C=NCOC(=O)C(=N)F | 41.0 ± 0.7 | -43.7 ± 0.6
N=C(F)C(=O)ON1CC1 -> C1=NC1.N=C(F)C(=O)O | 43.1 ± 0.7 | -9.7 ± 0.6
N=C(F)C(=O)ON1CC1 -> F.N#CC(=O)ON1CC1 | 60.3 ± 0.6 | 8.7 ± 0.6
N=C(F)C(=O)ON1CC1 -> O=C1ON2CCNC12F | 77.3 ± 2.1 | -19.3 ± 0.6
N=C(F)C(=O)ON1CC1 -> N[C@]1(F)C(=O)ON2C[C@@H]21 | 92.7 ± 0.6 | -15.6 ± 0.6
CCC1CCC[SiH2]O1 -> C/C=C/CCC[SiH2]O | 66.1 ± 0.6 | 10.3 ± 0.6
CCC1CCC[SiH2]O1 -> C/C=C\CCC[SiH2]O | 67.1 ± 0.6 | 11.0 ± 0.6
CCC1CCC[SiH2]O1 -> CC/C=C/CC[SiH2]O | 72.8 ± 0.6 | 9.5 ± 0.6
CCC1CCC[SiH2]O1 -> CCC(=O)CCC[SiH3] | 74.7 ± 0.6 | 34.9 ± 0.6
CCC1CCC[SiH2]O1 -> CC/C=C\CC[SiH2]O | 75.1 ± 0.6 | 10.2 ± 0.6
CCC1CCC[SiH2]O1 -> C=CCC(CC)O[SiH3] | 81.6 ± 0.6 | 28.7 ± 0.6
CCC1CCC[SiH2]O1 -> C=C[SiH2]OC(C)CC | 115.6 ± 0.6 | 19.0 ± 0.6
O=C(O)CC(O)CO -> C=C(O)O.O=CCO | 46.1 ± 0.3 | 43.6 ± 0.3
O=C(O)CC(O)CO -> OC1COC(O)(O)C1 | 47.0 ± 0.3 | 9.6 ± 0.3
O=C(O)CC(O)CO -> O.O=C1CC(O)CO1 | 49.2 ± 0.3 | 10.9 ± 0.3
O=C(O)CC(O)CO -> OCC1CC(O)(O)O1 | 59.4 ± 0.3 | 26.2 ± 0.3
O=C(O)CC(O)CO -> O.O=C(O)/C=C/CO | 66.2 ± 0.3 | 17.1 ± 0.3
O=C(O)CC(O)CO -> OCC(O)C=C(O)O | 78.6 ± 0.3 | 28.0 ± 0.3
O=C(O)CC(O)CO -> CC(O)CO.O=C=O | 79.0 ± 0.3 | -2.5 ± 0.3
O=C(O)CC(O)CO -> CO.O=CCC(=O)O | 91.4 ± 0.3 | 23.4 ± 0.3
CNNC(=C=NO)PC -> C=N.CPC(=N)/C=N/O | 38.2 ± 0.6 | -23.1 ± 0.6
CNNC(=C=NO)PC -> C=N.CPC(=N)/C=N\O | 40.2 ± 0.6 | -20.8 ± 0.6
CNNC(=C=NO)PC -> CNN/C(=C/N=O)PC | 44.1 ± 0.6 | -9.4 ± 0.6
CNNC(=C=NO)PC -> CNNC(C#[N+][O-])PC | 58.6 ± 0.6 | -3.2 ± 0.6
N#CC[C@H](O)[C@@H](O)CC(F)(F)F -> C=C=N.O=CC(O)CC(F)(F)F | 56.4 ± 0.8 | 43.6 ± 0.8
N#CC[C@H](O)[C@@H](O)CC(F)(F)F -> N#CCC(O)/C=C\C(F)(F)F.O | 71.6 ± 0.8 | 21.6 ± 0.8
N#CC[C@H](O)[C@@H](O)CC(F)(F)F -> N#C/C=C\C(O)CC(F)(F)F.O | 74.3 ± 0.8 | 17.9 ± 0.8
N#CC[C@H](O)[C@@H](O)CC(F)(F)F -> N#CC/C=C(/O)CC(F)(F)F.O | 81.4 ± 0.8 | 14.3 ± 0.8
N#CC[C@H](O)[C@@H](O)CC(F)(F)F -> CC#N.O=CC(O)CC(F)(F)F | 85.2 ± 0.8 | 15.7 ± 0.8
N#CC[C@H](O)[C@@H](O)CC(F)(F)F -> CC(F)(F)F.N#CCC(O)C=O | 97.5 ± 0.9 | 14.6 ± 0.8
C[C@H]1O[C@H](N)N(C)SS1 -> C/N=S1\SC(C)OC1N | 50.5 ± 0.7 | 30.6 ± 0.6
C[C@H]1O[C@H](N)N(C)SS1 -> CC=S.CN=S.NC=O | 52.5 ± 0.6 | 51.9 ± 0.7
CC[C@H](O)[C@@H](O)Cc1ccc(F)cc1 -> CCC(O)C=O.Cc1ccc(F)cc1 | 89.7 ± 1.0 | 15.2 ± 1.0
O[C@@H](Cc1ccc(C(F)(F)F)cc1)[C@H](O)[SiH3] -> O[C@H]([SiH3])[C@@H]1CC2=CC=C(C(F)(F)F)C[C@H]2O1 | 84.3 ± 1.1 | 22.4 ± 1.1
O[C@@H](Cc1ccc(C(F)(F)F)cc1)[C@H](O)[SiH3] -> O[C@H]([SiH3])[C@@H]1C[C@H]2C=CC(C(F)(F)F)=C[C@@H]2O1 | 92.6 ± 1.1 | 29.6 ± 1.1
O[C@@H](Cc1ccc(C(F)(F)F)cc1)[C@H](O)[SiH3] -> O=CCc1ccc(C(F)(F)F)cc1.OC[SiH3] | 97.4 ± 1.1 | 20.3 ± 1.1